Isomers by computed energy, kcal/mol (electronic energies, gas phase; best shapes found; machine-learned potential, ±0.5 kcal/mol)

C=C1C[C@H](C)C[C@H]2N=C12 < C=C(C)CC1=C(C=N)C1 < C=C(C)CC(=C)C1=CN1
0, 17, 40

CC(=O)/C=C(\[O-])CC(N)=O < C=C([O-])CC(=O)CC(N)=O < CC(=O)/C=C(\[O-])CC(=N)O ≈ C=C([O-])C(C(C)=O)C(N)=O < CC(=O)CC(=O)CC(=N)[O-]
0, 14, 16, 16, 17

C=C(C=O)C(N)=O < NC(=O)C1CC1=O < C#CC(O)C(N)=O < C=C1OC1C(N)=O < C=C1OC1C(=N)O
0, 23, 29, 32, 45

Cc1ccns1 < C=C1C=CNS1 < Cc1c[c-][nH+]s1 < [C-]#[N+]SC(=C)C < CC(=S)C1C=N1 < C=C=C/C=N\S
0, 28, 43, 49, 53, 55